N#C/C=C\C(N)=O with 6 partners: lowest computed barriers found (gas phase, electronic energies; relative to separate molecules; ±0.8 kcal/mol)

barrier and reaction energy in kcal/mol
furan → N#C[C@H]1[C@@H](C(N)=O)[C@@H]2C=C[C@H]1O2   17.0   -12.9
vinyl alcohol → N#CCC(CC=O)C(N)=O   24.5   -36.5
1-methoxybutadiene → COC1C=CCC(/C=C\C(N)=O)=N1   25.2   -22.7
hydrogen bromide → N=C(Br)/C=C\C(N)=O   25.7   -4.5
pyrrole → N#C/C=C\C(N)(O)n1cccc1   39.3   4.8
methyl vinyl ether → COC(C)N=C=C=CC(N)=O   44.2   11.8